Calculated reaction path (gas phase, no zero-point energy; ±0.6 kcal/mol)

CC1=CCC(CBr)C1=S → C=C/C(C)=C1/SC1CBr ([1,5] shift of a group)

Start (Å)
C 2.07 -1.33 -1.07
C 0.78 -0.75 -0.64
C -0.32 -0.50 -1.39
C -1.45 0.11 -0.62
C -0.90 0.22 0.82
C -0.85 1.64 1.35
Br -2.64 2.38 1.54
C 0.51 -0.34 0.74
S 1.55 -0.46 1.99
H 2.26 -2.28 -0.56
H 2.89 -0.67 -0.81
H 2.08 -1.51 -2.15
H -0.38 -0.70 -2.45
H -1.72 1.09 -1.02
H -2.34 -0.51 -0.67
H -1.48 -0.39 1.51
H -0.32 2.30 0.66
H -0.39 1.68 2.33

Saddle point (Å), 61 kcal/mol above the start
C 1.99 -1.21 -1.09
C 0.68 -0.69 -0.59
C -0.36 -0.18 -1.40
C -1.66 -0.14 -0.96
C -0.71 0.17 1.25
C -0.63 1.66 1.26
Br -2.38 2.48 1.39
C 0.41 -0.59 0.76
S 1.22 -1.02 2.18
H 2.31 -2.03 -0.44
H 2.76 -0.45 -1.04
H 1.91 -1.57 -2.11
H -0.11 0.26 -2.36
H -2.40 0.47 -1.46
H -2.04 -0.88 -0.27
H -1.39 -0.30 1.96
H -0.15 2.03 0.36
H -0.08 1.98 2.14

Product (Å), +33 kcal/mol from the start
C 1.72 -1.17 -1.43
C 0.52 -0.55 -0.77
C -0.57 -0.09 -1.64
C -1.87 -0.11 -1.34
C -0.27 0.05 1.72
C -0.26 1.50 2.08
Br -1.85 2.39 1.38
C 0.45 -0.44 0.56
S 1.35 -0.81 2.00
H 2.48 -1.44 -0.69
H 2.15 -0.47 -2.14
H 1.43 -2.06 -1.98
H -0.25 0.27 -2.62
H -2.60 0.27 -2.04
H -2.22 -0.49 -0.40
H -1.13 -0.52 2.07
H 0.60 2.00 1.66
H -0.30 1.65 3.15

Bond lengths, start to saddle to product (Å; atoms in order): C4–C5 1.54, 2.43, 3.46; C5–S9 2.80, 2.45, 1.86


CC(=O)CC(=O)N(C)C[SiH3] → CC1CC(=O)N(C)C[SiH2]O1

Start (Å)
C -0.37 0.68 -1.30
C -1.22 -0.31 -0.54
O -2.43 -0.14 -0.51
N -0.60 -1.33 0.10
C -1.39 -2.19 0.96
C 0.83 -1.60 0.10
C -0.09 1.89 -0.42
C 0.13 3.20 -1.14
O -0.02 1.79 0.78
Si 1.87 -0.73 1.43
H 0.59 0.30 -1.64
H -0.94 0.99 -2.18
H -2.42 -1.83 0.97
H -0.99 -2.18 1.98
H -1.37 -3.22 0.59
H 0.94 -2.68 0.25
H 1.25 -1.41 -0.89
H 0.90 3.08 -1.89
H 0.40 3.97 -0.43
H -0.79 3.47 -1.65
H 3.02 -1.61 1.71
H 1.07 -0.55 2.65
H 2.39 0.56 0.94

Saddle point (Å), 37 kcal/mol above the start
C -0.21 0.63 -1.28
C -1.27 -0.37 -0.81
O -2.41 -0.26 -1.22
N -0.86 -1.34 0.04
C -1.83 -2.31 0.50
C 0.51 -1.51 0.47
C 0.39 1.44 -0.14
C 0.78 2.85 -0.48
O -0.02 1.19 1.06
Si 1.53 -0.05 1.11
H 0.57 0.14 -1.86
H -0.74 1.32 -1.94
H -2.79 -2.07 0.07
H -1.90 -2.29 1.59
H -1.53 -3.32 0.19
H 0.51 -2.22 1.30
H 1.12 -1.98 -0.31
H 1.31 2.91 -1.43
H 1.37 3.29 0.32
H -0.15 3.41 -0.57
H 2.87 -0.71 0.90
H 1.67 0.46 2.48
H 1.81 0.91 -0.13

Product (Å), -37 kcal/mol from the start
C 0.39 0.36 -1.39
C -0.89 -0.24 -0.82
O -1.98 0.17 -1.19
N -0.74 -1.24 0.09
C -1.91 -1.85 0.67
C 0.57 -1.70 0.56
C 0.90 1.52 -0.53
C -0.02 2.71 -0.55
O 1.08 1.13 0.83
Si 1.60 -0.33 1.35
H 1.17 -0.39 -1.50
H 0.14 0.74 -2.38
H -2.79 -1.44 0.18
H -1.97 -1.65 1.74
H -1.88 -2.93 0.52
H 0.38 -2.47 1.31
H 1.11 -2.20 -0.25
H -0.14 3.09 -1.56
H 0.39 3.50 0.08
H -1.01 2.43 -0.17
H 3.02 -0.57 1.01
H 1.43 -0.31 2.81
H 1.88 1.81 -0.93

Bond lengths, start to saddle to product (Å; atoms in order): Si10–H23 1.47, 1.59, 3.13; C7–H23 3.12, 1.51, 1.09; O9–Si10 3.20, 1.98, 1.63


C[C@@H]1C=C(S)C(=O)[C@@H]1O → C/C=C\C(=[SH+])/C([O-])=C/O (ring opening)

Start (Å)
C 1.41 1.33 0.42
C 1.10 -0.03 -0.19
C 0.24 -0.91 0.73
O 0.35 -0.61 2.10
C -1.17 -0.71 0.21
O -2.18 -0.90 0.84
C -1.05 -0.25 -1.19
S -2.43 -0.15 -2.24
C 0.23 0.09 -1.41
H 1.94 1.96 -0.31
H 2.03 1.23 1.30
H 0.49 1.84 0.70
H 2.04 -0.54 -0.44
H 0.48 -1.96 0.54
H -0.50 -0.81 2.50
H -3.28 -0.54 -1.28
H 0.61 0.49 -2.35

Saddle point (Å), 44 kcal/mol above the start
C 1.17 1.43 0.42
C 1.35 0.36 -0.62
C 0.14 -1.20 0.87
O 0.11 -1.33 2.18
C -1.03 -0.56 0.32
O -2.01 -0.36 1.07
C -0.92 -0.28 -1.08
S -2.33 -0.16 -2.06
C 0.39 -0.09 -1.52
H 1.69 2.33 0.09
H 1.61 1.14 1.38
H 0.12 1.67 0.59
H 2.39 0.18 -0.89
H 0.85 -1.80 0.35
H -0.74 -0.90 2.44
H -3.16 -0.51 -1.06
H 0.68 -0.36 -2.53

Product (Å), +36 kcal/mol from the start
C 1.52 1.45 0.14
C 1.49 0.51 -1.03
C -0.10 -1.18 1.24
O -0.46 -1.58 2.42
C -1.16 -0.64 0.47
O -2.31 -0.63 1.01
C -0.88 -0.27 -0.87
S -2.25 0.11 -1.83
C 0.45 -0.20 -1.48
H 1.95 2.40 -0.17
H 2.16 1.06 0.93
H 0.53 1.62 0.55
H 2.41 0.44 -1.61
H 0.92 -1.32 0.94
H -1.44 -1.36 2.41
H -3.08 -0.16 -0.79
H 0.56 -0.75 -2.41

Bond lengths, start to saddle to product (Å; atoms in order): C2–C3 1.54, 2.48, 3.25